Lowest calculated barriers found (gas phase, electronic energies; products apart; closed-shell steps only; machine-learned potential)

reaction, barrier, reaction energy (kcal/mol)
CSC(=N)C1(C)COCO1 >> CS/C(N)=C(\C)COC=O  55 ± 1  -8 ± 1
CSC(=N)C1(C)COCO1 >> CC1(C#N)COCO1.CS  64 ± 1  15 ± 1
CSC(=N)C1(C)COCO1 >> C=C(COCO)C(=N)SC  76 ± 1  10 ± 1
CSC(=N)C1(C)COCO1 >> CC1COCO1.CSC#N  95 ± 1  17 ± 1
CSC(=N)C1(C)COCO1 >> CS/C=N/C1(C)COCO1  98 ± 2  3 ± 1
CN1O/C(=N\O)CS1 >> C/N=[S+]\C/C([O-])=N/O  22 ± 1  14 ± 2
CN1O/C(=N\O)CS1 >> CN1OC(NO)=CS1  70 ± 1  14 ± 1
C=CC(=O)[C@@H]1C[C@@H]1[SiH3] >> C/C=C1\O[SiH2][C@H]2C[C@@H]12  41 ± 1  -36 ± 1
C=CC(=O)[C@@H]1C[C@@H]1[SiH3] >> C=C/C(O)=C/CC=[SiH2]  48 ± 1  24 ± 1
C=CC(=O)[C@@H]1C[C@@H]1[SiH3] >> C=C/C(O)=C/C=C\[SiH3]  62 ± 2  1 ± 1
C=CC(=O)[C@@H]1C[C@@H]1[SiH3] >> C=C/C(O)=C1\CC1[SiH3]  73 ± 1  20 ± 1
F[C@@H]1CS[C@@H]2O[C@H]12 >> O=C1CSCC1F  47 ± 2  -21 ± 1